Calculated reactions and barriers (gas phase, electronic energies; closed-shell steps only; from a machine-learned potential)

CO[C@H]1CC[C@H:1]1[O:2][NH2:3] → CO[C@H]1CC[C@H:1]1[NH2+:3][O-:2] ([1,2] shift of a group): broken C1–O2; formed C1–N3; Ea = 59.8 ± 2.1 kcal/mol   ΔE = 14.2 ± 0.6 kcal/mol